Computed activation energies (gas phase, electronic energies; relative to separate molecules; machine-learned potential)

reactant: CC(NC[N+](C)=[CH2:1])=[O:2]
product: CC1=[NH+]CN(C)[CH2:1][O:2]1
bonds: formed C1–O2
barrier: 24 ± 2 kJ/mol

reactant: C=[N+](C)C[NH:1]C(C)=[O:2]
product: C=[N+](C)C/[N:1]=C(\C)[OH:2]
bonds: broken N1–H3; formed O2–H3
barrier: 205 ± 2 kJ/mol

reactant: C=[N+:1](CNC(C)=[O:3])[CH3:2]
product: C=[N:1]C/[NH+]=C(/C)[O:3][CH3:2]
bonds: broken N1–C2; formed C2–O3
barrier: 293 ± 2 kJ/mol

reactant: C=[N+:1](C)[CH2:2]NC(C)=[O:3]
product: C=[N:1]C.CC1=[NH+][CH2:2][O:3]1
bonds: broken N1–C2; formed C2–O3
barrier: 309 ± 2 kJ/mol

reactant: C1CC([C:1]#[N:2])C1.[N+](#[CH:3])[O-:4]
product: C1CC([c:1]2[n:2][cH:3]n[o:4]2)C1
bonds: formed C1–O4, N2–C3
barrier: 60 ± 3 kJ/mol

reactant: N#CC1CCC1.[N+](#[CH:1])[O-:2]
product: N#CC1CCC1.[N+](#[C-:1])[OH:2]
bonds: broken C1–H3; formed O2–H3
barrier: 198 ± 3 kJ/mol

reactant: C#[N+:3][O-:4].N#C[CH:1]1CC[CH2:2]1
product: C#[N:3].N#C[C:1](CC[CH3:2])=[O:4]
bonds: broken C1–C2, C1–H5, N3–O4; formed C1–O4, C2–H5
barrier: 364 ± 9 kJ/mol

reactant: C#[N+:3][O-:4].N#CC1C[CH2:1][CH2:2]1
product: C#[N:3].N#CC(C[CH3:1])[CH:2]=[O:4]
bonds: broken C1–C2, C2–H5, N3–O4; formed C1–H5, C2–O4
barrier: 366 ± 9 kJ/mol

reactant: C[N+](COc1cccc[cH:2]1)=[CH2:1]
product: CN1C[O+]=C2C=CC=C[CH:2]2[CH2:1]1
bonds: formed C1–C2
barrier: 51 ± 3 kJ/mol

reactant: C=[N+:1](C[O:3]c1ccccc1)[CH3:2]
product: C=[N:1]C[O+:3](c1ccccc1)[CH3:2]
bonds: broken N1–C2; formed C2–O3
barrier: 285 ± 3 kJ/mol

reactant: [BrH:3].[CH:1]#[N:2]
product: [CH:1](=[NH:2])[Br:3]
bonds: broken Br3–H4; formed C1–Br3, N2–H4
barrier: 165 ± 1 kJ/mol

reactant: C#[N:1].[BrH:2]
product: [CH][NH:1][Br:2]
bonds: broken Br2–H3; formed N1–Br2, N1–H3
barrier: 450 ± 8 kJ/mol